Ring closure (ring of 4), calculated reaction energy (electronic energies, gas phase; closed-shell steps only; from a machine-learned potential)

reaction energy in kcal/mol
C=C=C/C=C\N → C=C1C=CC1N: 2.9 ± 0.4
C=NC=C=CN → N/C=C1\C=NC1: -10.6 ± 0.4
C=CC(=S)C(F)=S → C=CC1=C(F)SS1: -1.2 ± 0.5
COC1C=C=C(F)N=C1 → CO[C@H]1C=C2C(F)=N[C@H]21: 19.5 ± 0.7
C=C(BC)/C(Cl)=C/BCCl → CBC1=C(Cl)C(BCCl)C1: 7.5 ± 0.7
CC1=C=C(N)C=C=C1 → CC1=CC2=C1C(N)=C2: 22.9 ± 2.1
C/C=C(C)\C(C)=C1/NOCO1 → CC1=C(C)[C@]2(NOCO2)[C@H]1C: 2.2 ± 0.8
CN1COC/C1=N\C=S → CN1COCC12N=CS2: 14.1 ± 0.7
CC(=C=O)C1=CCCO1 → CC1=C2OCCC2C1=O: 10.2 ± 0.4
C=NC(=C=NC)N(C)O → C/N=C1\CN=C1N(C)O: -14.5 ± 0.6
C#CO/C=C/C(=O)Cl → C#COC1C=C(Cl)O1: 34.9 ± 0.6
CC(C)=C(C)C=N → CC1=CNC1(C)C: 15.9 ± 0.5